[R]C1=CCC1 (retro-[2+2] cycloaddition): calculated barriers for 13 substituents R (electronic energies, gas phase; products apart; closed-shell steps only; lowest routes found; from a machine-learned potential)

R = dihydroxyboryl: OB(O)C1=CCC1 → C#CB(O)O.C=C

| R | barrier (kJ/mol) | reaction energy (kJ/mol) |
|---|---|---|
| methylsulfinyl | 326 ± 9 | 162 ± 2 |
| cyclopropyl | 334 ± 8 | 138 ± 1 |
| dihydroxyboryl | 334 ± 9 | 105 ± 2 |
| chloromethyl | 335 ± 9 | 149 ± 2 |
| ethyl | 336 ± 8 | 133 ± 1 |
| methoxymethyl | 339 ± 9 | 140 ± 1 |
| allyl | 339 ± 9 | 135 ± 1 |
| tert-butyl | 339 ± 9 | 136 ± 1 |
| 2-hydroxyethyl | 341 ± 9 | 134 ± 1 |
| 4-pyridyl | 342 ± 9 | 146 ± 3 |
| trifluoromethoxy | 353 ± 9 | 205 ± 3 |
| difluoromethyl | 355 ± 9 | 159 ± 2 |
| methoxy | 372 ± 8 | 192 ± 1 |